Calculated relative energies of isomers, kJ/mol (gas phase, no zero-point energy; best shapes found; machine-learned potential, ±2 kJ/mol)

isomer,energy
C/C=C(\[PH2]=O)C(=O)[SiH3],0
C/C=C(/[PH2]=O)C(=O)[SiH3],8
C[C@@H]1OP[C@@H]1C(=O)[SiH3],68
C[C@@H]1OP2[C@H]1[C@]2(O)[SiH3],72
CC1OP/C1=C(\O)[SiH3],79

isomer,energy
C/P=C/C(=O)S,0
C/P=C(/O)C=S,38
CP1C(=O)C1S,81
C=P/C(O)=C\S,85

isomer,energy
CCPON(C)C(=O)Cl,0
CNOPC(C)C(=O)Cl,1
C[C@@H]1PON(C)[C@]1(O)Cl,9